Computed activation energies (gas phase, no zero-point energy; machine-learned potential)

# C=C(C)C1=C(C=N)SC1

| product | barrier (kcal/mol) | kind |
|---|---|---|
| CC1=C2CSC2=CNC1 | 27.7 ± 0.6 | ring closure (ring of 6) |
| C=C(C)C(=C)C(=S)C=N | 32.0 ± 0.6 | ring opening |
| CC(C)=C1CSC1=C=N | 43.2 ± 0.7 | [1,5] hydrogen shift |
| CC(C)=C1C=[S+][C-]1C=N | 82.9 ± 2.2 | [1,4] hydrogen shift |

# C#C[C@H]1C=N[C@]1(C)OC

| product | barrier (kcal/mol) | kind |
|---|---|---|
| C#C/C=C/N=C(\C)OC | 23.6 ± 0.6 | ring opening |
| C#C/C=C(\C)OC.C#N | 54.9 ± 0.6 | retro-[2+2] cycloaddition |
| C#CC1C=NC1=C.CO | 76.8 ± 0.6 | loss of methanol |